Easiest reactions found, calculated (gas phase, electronic energies; relative to separate molecules; products apart, ions in contact; closed-shell steps only; from a machine-learned potential)

COCC=C1CC1

| product | reaction energy (eV) | barrier (eV) |
|---|---|---|
| C=CC1CC1.C=O | -0.07 ± 0.01 | 1.98 ± 0.01 |
| C=CC(=C)COC | -0.86 ± 0.01 | 2.57 ± 0.02 |
| C=CC1=CC1.CO | 1.14 ± 0.01 | 3.20 ± 0.01 |

C/C(N)=C(/C)NC(C)C

| product | reaction energy (eV) | barrier (eV) |
|---|---|---|
| C=CC.CC(=N)C(C)N | 0.74 ± 0.03 | 2.33 ± 0.03 |
| C/C(N)=C(/C)N.C=CC | 0.87 ± 0.03 | 3.17 ± 0.03 |
| CC(=N)C(C)(N)C(C)C | -0.38 ± 0.03 | 3.65 ± 0.09 |
| C.CC(N)=C=NC(C)C | 1.15 ± 0.03 | 4.71 ± 0.03 |

CO[C@](C)(/C=C/O)[C@H](N)F

| product | reaction energy (eV) | barrier (eV) |
|---|---|---|
| C/C(=C/CO)C(N)F.C=O | 0.68 ± 0.03 | 2.21 ± 0.03 |
| COC(C)(C=N)/C=C/O.F | 0.71 ± 0.03 | 2.23 ± 0.03 |
| CO[C@](C)(CC=O)[C@H](N)F | -0.33 ± 0.03 | 2.68 ± 0.03 |
| CO/C(C)=C\CO.N=CF | 0.91 ± 0.03 | 2.71 ± 0.03 |
| C=C(/C=C/O)C(N)F.CO | 0.61 ± 0.03 | 2.97 ± 0.03 |
| CC(/C=C/O)=C(\N)F.CO | 0.61 ± 0.03 | 3.20 ± 0.03 |
| CC(=C=CO)C(N)F.CO | 1.31 ± 0.03 | 3.41 ± 0.03 |

CC[C@H](O)C[C@H](C)CC=O

| product | reaction energy (eV) | barrier (eV) |
|---|---|---|
| CCC(CC(C)C)OC=O | -0.58 ± 0.02 | 3.37 ± 0.02 |
| CC(C)CC=O.CCC=O | 0.55 ± 0.02 | 3.93 ± 0.02 |

CSC(N)/C(C)=C/Cl

| product | reaction energy (eV) | barrier (eV) |
|---|---|---|
| C/C(C=N)=C\Cl.CS | 0.73 ± 0.02 | 2.11 ± 0.02 |
| CSC1[NH2+]C=C1C.[Cl-] | 2.23 ± 0.02 | 2.68 ± 0.03 |
| CS[C@H]1N[C@@]1(C)CCl | 0.42 ± 0.02 | 3.31 ± 0.03 |
| C/C(=C(\N)S)C(C)Cl | -0.33 ± 0.02 | 3.64 ± 0.09 |
| CSC(N)/C=C(\C)Cl | 0.04 ± 0.02 | 4.05 ± 0.02 |

C=C(C=N)CO.C=NC1(Br)CO1

| product | reaction energy (eV) | barrier (eV) |
|---|---|---|
| N=C/C(=C\O)CCNC1(Br)CO1 | -1.42 ± 0.04 | 1.40 ± 0.04 |
| N=CC(Br)(CO)CC/N=C1/CO1 | -0.93 ± 0.04 | 1.77 ± 0.04 |

O=C1C(Cl)=CCC1F

| product | reaction energy (eV) | barrier (eV) |
|---|---|---|
| F.O=C1C=CC=C1Cl | 0.63 ± 0.02 | 2.89 ± 0.02 |
| C=C/C(Cl)=C1/OC1F | 2.03 ± 0.02 | 3.32 ± 0.02 |
| O=C1[C@H](F)[C@H]2C[C@@]12Cl | 1.38 ± 0.02 | 3.35 ± 0.09 |
| O=C1[C@H](Cl)[C@@H]2C[C@]12F | 1.34 ± 0.02 | 3.49 ± 0.02 |
| OC1=C(F)CC=C1Cl | 0.48 ± 0.02 | 3.66 ± 0.02 |
| OC1=C(Cl)C=CC1F | 0.56 ± 0.02 | 4.21 ± 0.03 |
| O=C=C(Cl)/C=C\CF | 1.27 ± 0.02 | 4.38 ± 0.03 |

CP1CC1C=O.O=NC#CF

| product | reaction energy (eV) | barrier (eV) |
|---|---|---|
| CP(C/C=C/[O-])[N+](=O)C#CF | 0.11 ± 0.09 | 1.21 ± 0.09 |
| O=CC1CP1CC(F)=C=NO | -2.52 ± 0.03 | 2.16 ± 0.03 |